Isomers, calculated energies in kcal/mol (gas phase, electronic energies; best shapes found; machine-learned potential, ±0.7 kcal/mol)

isomer,energy
C[SiH2]C1=CNCC1,0.0
C[SiH2]/C=C1\CCN1,18.3
C[SiH2]C#CCCN,19.2

isomer,energy
C[C@@H]1COC(Cl)=C[C@@]1(C)O,0.0
C[C@@H]1CO/C(=C/Cl)[C@@]1(C)O,5.6
C[C@H](CO)[C@](C)(O)C#CCl,36.3

isomer,energy
COCNC(=O)CCC=O,0.0
COC/N=C(\O)CCC=O,12.8
COCN1OCCCC1=O,38.5
C=CCC(=O)N(O)COC,47.6
COCNOCCC=C=O,70.4

isomer,energy
CC(C)C(=O)C[SiH](N)O,0.0
CC(C)C(=O)[Si](C)(N)O,0.8
CC(C)C(=O)[SiH](N)CO,55.6
CC(C)=C(O)[SiH](N)CO,57.9
CC(C)[C@]1(O)N[Si@@H]1CO,91.9